Computed reactions, easiest found (gas phase, no zero-point energy; products apart; closed-shell steps only; from a machine-learned potential)

Start: FC1CNSC1
* C1=CSNC1.F, reaction energy 14.5 ± 0.4 kcal/mol; barrier 61.5 ± 0.4 kcal/mol
* CC(F)CN=S, reaction energy 27.1 ± 2.0 kcal/mol; barrier 71.2 ± 2.1 kcal/mol
* C1SN2CC12.F, reaction energy 43.9 ± 0.4 kcal/mol; barrier 75.1 ± 0.4 kcal/mol
* FC1CCSN1, reaction energy -1.4 ± 0.4 kcal/mol; barrier 80.1 ± 0.4 kcal/mol
* F.[CH-]1CCN=[S+]1, reaction energy 32.9 ± 0.4 kcal/mol; barrier 80.5 ± 0.4 kcal/mol

---

Start: ClC1NC=CO1
* Cl.c1cocn1, reaction energy -5.5 ± 0.4 kcal/mol; barrier 10.5 ± 0.4 kcal/mol
* O=CN/C=C\Cl, reaction energy -14.9 ± 0.5 kcal/mol; barrier 41.8 ± 0.5 kcal/mol
* O=CC/N=C\Cl, reaction energy 1.5 ± 0.5 kcal/mol; barrier 69.1 ± 0.5 kcal/mol

---

Start: [BH3-][NH+]1CC1CC(=O)O
* BN1CC1CC(=O)O.[H][H], reaction energy 9.9 ± 0.6 kcal/mol; barrier 45.0 ± 0.6 kcal/mol
* BNC(C)CC(=O)O, reaction energy -47.2 ± 0.6 kcal/mol; barrier 53.8 ± 0.6 kcal/mol
* BNCCCC(=O)O, reaction energy -45.6 ± 0.6 kcal/mol; barrier 54.8 ± 0.6 kcal/mol
* [BH3-][NH2+]C/C=C/C(=O)O, reaction energy -10.9 ± 0.6 kcal/mol; barrier 76.2 ± 0.6 kcal/mol